Computed reactions and their energies (electronic energies, gas phase; reactants and products apart; ±0.7 kcal/mol)

reaction, reaction energy (kcal/mol)
CN=C=C=C(O)C(P)Cl >> CN=C=CC(=O)C(P)Cl  -24
CN=C=C=C(O)C(P)Cl >> CN=C=C=C(O)C=P.Cl  +11
CN=C=C=C(O)C(P)Cl >> C/N=C/C#CO.P=CCl  +33
CN=C=C=C(O)C(P)Cl >> CN=C=C=C=O.PCCl  0
Nc1ccc(COC=O)cc1 >> C=C1C=CC(N)=CC1OC=O  +29
Nc1ccc(COC=O)cc1 >> C=C1C=CC(N)=CC1.O=C=O  +12
Nc1ccc(COC=O)cc1 >> N=C1C=CC(COC=O)=CC1  +28
BrC#CC1=NS[C]1.C1CC2=C(O1)OO2 >> O=C1OCC[C@@]12O[C@]21SN=C1C#CBr  -206